Calculated reactions, lowest barriers found (gas phase, no zero-point energy; relative to separate molecules; products apart, ions in contact; closed-shell steps only)

reaction, reaction energy, barrier (kcal/mol)
C=C(C)/N=C(/CC#N)SC>>CSC1(CC#N)CC(C)=N1,2.8 ± 0.7,42.8 ± 0.7
C=C(C)/N=C(/CC#N)SC>>CC/C(C)=N\C(=S)CC#N,-9.7 ± 0.7,60.6 ± 0.7
C=C(C)/N=C(/CC#N)SC>>CC/C(C)=N/C(=S)CC#N,-9.5 ± 0.7,67.8 ± 0.7
C=C(C)/N=C(/CC#N)SC>>C=C(C)N=C=CC#N.CS,33.1 ± 0.7,68.1 ± 0.7
C=C(C)/N=C(/CC#N)SC>>CC1=NC(CC#N)SCC1,-17.9 ± 0.7,84.8 ± 2.2
CNOC(C)C#CNO>>CC=C=CNO.CN=O,12.9 ± 0.6,41.2 ± 0.7
CNOC(C)C#CNO>>CNOC(C)C(O)=C=N,-48.3 ± 0.6,49.0 ± 2.1
CNOC(C)C#CNO>>C=N.CC(O)C#CNO,-16.8 ± 0.6,59.9 ± 0.6
C[O+](COCC1CO1)C(C)(C)C>>C.CC(C)(C)/[O+]=C/OCC1CO1,-14.8 ± 0.5,74.3 ± 0.5
C/C=C(\O)CF.FC1=C(F)S1>>C[C@@H](/C(O)=C\F)[C@]1(F)S[C@H]1F,-71.5 ± 0.8,13.7 ± 0.8
C/C=C(\O)CF.FC1=C(F)S1>>C[C@@H](/C(O)=C/F)[C@@]1(F)S[C@@H]1F,-73.6 ± 0.8,15.2 ± 0.9
C=CCC(O)(O)O>>C=CCC(=O)O.O,-1.1 ± 0.3,40.9 ± 0.3
C=CCC(O)(O)O>>C=CC.O=C(O)O,-4.2 ± 0.3,45.8 ± 0.3
C=CCC(O)(O)O>>C=CC=C(O)O.O,19.4 ± 0.3,64.6 ± 0.3
C=CCC(O)(O)O>>OC1(O)CCCO1,-7.4 ± 0.3,77.2 ± 0.3
NCNCC1CS1>>NCNC/C=C\S,3.7 ± 0.5,57.4 ± 2.1
NCNCC1CS1>>C=N.NCC1CS1,18.8 ± 0.5,57.5 ± 0.5
NCNCC1CS1>>C=NCC1CS1.N,12.8 ± 0.5,58.1 ± 0.5
NCNCC1CS1>>NCNC1CCS1,-2.9 ± 0.5,58.6 ± 0.5
NCNCC1CS1>>C=C(S)CNCN,1.1 ± 0.5,59.9 ± 2.1
NCNCC1CS1>>NCNC/C=C/S,4.0 ± 0.5,60.5 ± 2.1
NCNCC1CS1>>NCN/C=C/CS,-1.0 ± 0.5,61.3 ± 0.5
CC[C@@](S)(OPCO)[C@H](N)O>>CCC(=S)C(N)O.O=[PH2]CO,9.2 ± 0.8,28.3 ± 0.8
CC[C@@](S)(OPCO)[C@H](N)O>>CC.NC(O)C(=S)OPCO,15.1 ± 0.8,77.5 ± 0.8
ON=C=C=CCF>>[O-][N+]#C/C=C\CF,-20.6 ± 0.5,53.2 ± 0.5
ON=C=C=CCF>>[O-][N+]#C/C=C/CF,-21.2 ± 0.5,54.0 ± 0.5
ON=C=C=CCF>>O=NC=C=CCF,0.5 ± 0.5,58.9 ± 0.6
ON=C=C=CCF>>O/N=C(/F)C1=CC1,2.4 ± 0.5,73.8 ± 0.5